Calculated reactions (gas phase, no zero-point energy; products apart; from a machine-learned potential)

CC1=C=[N:1][CH2:2][O:3][CH:4]1N>>C/C(C#[N:1])=[CH:4]\N.[CH2:2]=[O:3]
broken N1–C2, O3–C4
ΔE = -128 ± 2 kJ/mol   activation energy 24 ± 2 kJ/mol

CC1=C=[N:1][CH2:2][O:3][CH:4]1N>>C/C(C#[N:1])=[CH:4]/N.[CH2:2]=[O:3]
broken N1–C2, O3–C4
ΔE = -134 ± 2 kJ/mol   activation energy 34 ± 3 kJ/mol

C[C:1]1=C=N[CH2:2][O:3][CH:4]1N>>C[C:1]#CN=[CH2:2].N[CH:4]=[O:3]
broken C1–C4, C2–O3
ΔE = -29 ± 2 kJ/mol   activation energy 107 ± 2 kJ/mol


CO/C([O-])=[N:1]/C[CH:2]1CC1>>COC(=O)[NH:1]C[C-:2]1CC1
broken C2–H3; formed N1–H3
ΔE = 152 ± 3 kJ/mol   activation energy 224 ± 3 kJ/mol

CO/C([O-])=N/C[CH:1]1[CH2:2][CH2:3]1>>CO/C([O-])=N/C[CH2:1][CH:3]=[CH2:2]
broken C1–C2, C3–H4; formed C1–H4
ΔE = -33 ± 3 kJ/mol   activation energy 281 ± 9 kJ/mol


CC(C)(C)O[CH:1]([OH:2])[Br:3]>>CC(C)(C)O[CH:1]=[O:2].[BrH:3]
broken C1–Br3, O2–H4; formed Br3–H4
ΔE = -13 ± 2 kJ/mol   activation energy 50 ± 3 kJ/mol

CC(C)(C)[O:1][CH:2](Br)[OH:3]>>Br[CH:2]=[O:3].CC(C)(C)[OH:1]
broken O1–C2, O3–H4; formed O1–H4
ΔE = 34 ± 2 kJ/mol   activation energy 179 ± 2 kJ/mol

C[C:2](C)([CH3:1])[O:3][CH:4](Br)[OH:5]>>Br[CH:4]=[O:5].C[C:2](C)=[O:3].[CH4:1]
broken C1–C2, O3–C4, O5–H6; formed C1–H6
ΔE = 68 ± 2 kJ/mol   activation energy 299 ± 2 kJ/mol


CCC(=O)[N:1]([CH3:2])[O:3]C(F)=[O:4]>>CCC(=O)[N:1]=[CH2:2].FC(=[O:3])[OH:4]
broken N1–O3, C2–H5; formed O4–H5
ΔE = -74 ± 3 kJ/mol   activation energy 175 ± 3 kJ/mol

C[CH2:1][C:2](=O)[N:3](C)OC(=O)F>>C[CH:1]=[C:2]=O.C[NH:3]OC(=O)F
broken C1–H4, C2–N3; formed N3–H4
ΔE = 151 ± 3 kJ/mol   activation energy 295 ± 3 kJ/mol

CN(OC(=O)F)C([CH2:1]C)=[O:2]>>CN(OC(=O)F)/C(=[CH:1]/C)[OH:2]
broken C1–H3; formed O2–H3
ΔE = 75 ± 3 kJ/mol   activation energy 305 ± 3 kJ/mol

CC[C:1](=O)[N:2](OC(=O)F)[CH3:3]>>CC[CH:1]=O.O=C(F)O[N:2]=[CH2:3]
broken C1–N2, C3–H4; formed C1–H4
ΔE = 119 ± 3 kJ/mol   activation energy 330 ± 3 kJ/mol

CN(O[C:2](F)=[O:3])C(=O)[CH2:1]C>>CN1O[C@@:2](F)([OH:3])[C@@H:1](C)C1=O
broken C1–H4; formed C1–C2, O3–H4
ΔE = -5 ± 3 kJ/mol   activation energy 361 ± 3 kJ/mol